Isomers by computed energy, eV (electronic energies, gas phase; best shapes found; machine-learned potential)

isomer,energy
CC1=C(F)C=CC1(C)Cl,0.00
CC1=C(C)C(F)(Cl)C=C1,0.02 ± 0.03
C=C1C=C[C@H](F)[C@@]1(C)Cl,0.02 ± 0.03
CC1=C(Cl)C(C)(F)C=C1,0.03 ± 0.03
CC1=CC=C(F)C1(C)Cl,0.08 ± 0.03
CC1(C)C=CC(F)=C1Cl,0.12 ± 0.03

isomer,energy
SC1=NO[SiH2]C2C=C12,0.00
O=NC1=C2CC2[SiH2]S1,0.40 ± 0.09
O=NC(S[SiH3])=C1C=C1,1.45 ± 0.09
O=N/C(S)=C1C=C\1[SiH3],1.80 ± 0.09
O=NC1=C(/C=C\[SiH3])S1,2.07 ± 0.09
O=NC(=S)C1=CC1[SiH3],2.18 ± 0.09

isomer,energy
CC(=O)[BH-]1CCSC(C)C(=N)[SH+]1,0.00
C=C[BH-](SC(=N)C(C)S)C(C)=[OH+],0.53 ± 0.04
C=C[BH-]([SH+]C(=N)C(C)S)C(C)=O,0.66 ± 0.04
C=C[BH2-][SH+]C(=N)C(C)SC(C)=O,0.86 ± 0.04

isomer,energy
C1=CC2(CO1)CO2,0.00
COC1=C[C]OC1,1.26 ± 0.01
COC1=C[C@H]2O[C@@H]12,1.76 ± 0.01

isomer,energy
N/C(S)=C/CC=O,0.00
NC(=S)OC1CC1,0.00
N[C@]1(S)O[C@H]2C[C@H]21,1.22 ± 0.02

isomer,energy
CC(=S)[C@H](C)[C@H](N)Br,0.00
C/C(S)=C(/C)C(N)Br,0.17 ± 0.02
C/C(=C\N)C(C)(S)Br,0.22 ± 0.02
C[C@H](C=N)[C@](C)(S)Br,0.26 ± 0.02
C[C@@]1(Br)S[C@]1(C)CN,0.28 ± 0.02